Lowest calculated barriers found (gas phase, electronic energies; reactants and products apart; closed-shell steps only; ±0.4 kcal/mol)

From NC(=O)CS.P
* NC(O)(P)CS, barrier 49.0 kcal/mol; ΔE = 4.8 kcal/mol  (addition)
* NC(CS)OP, barrier 65.1 kcal/mol; ΔE = -2.1 kcal/mol  (addition)
* NP.O=CCS, barrier 68.1 kcal/mol; ΔE = 15.0 kcal/mol
* NC(=O)CSP.[H][H], barrier 73.9 kcal/mol; ΔE = 3.6 kcal/mol

From N.OCCS
* NCCO.S, barrier 78.0 kcal/mol; ΔE = 5.5 kcal/mol